Isomers by computed energy, kcal/mol (gas phase, no zero-point energy; best shapes found; from a machine-learned potential, ±0.6 kcal/mol)

C/C=C/[Si](N)(CS)CCl < CC[C@H]1N[Si@]1(CS)CCl < CC/C=[NH+]\[Si-](CS)CCl < CC/C=[NH+]/[Si-](CS)CCl
0.0, 32.4, 45.7, 46.3

---

OC1=CC(Br)CC1 < OC1(Br)C=CCC1 < OC1=CCC(Br)C1
0.0, 1.5, 1.9

---

C#CC(CC)C(N)=O < C#CC(CC)C(=N)O < C#C/C(CC)=C(\N)O < CCC1=C=COC1N
0.0, 12.2, 17.8, 53.7

---

C=C/C(F)=C(/Br)C(C)C < C=C/C(F)=C(/Br)CCC < C=C(C)C(Br)C1(F)CC1 < C/C=C\C(Br)C1(F)CC1 < C[C@H]1C[C@]1(Br)C1(F)CC1 < CC(CF)C(Br)=C1CC1
0.0, 0.5, 8.8, 9.9, 16.4, 18.4